Addition: 6 computed examples (electronic energies, gas phase; relative to separate molecules; closed-shell steps only)

barrier, reaction energy in kcal/mol
- C=C1CC1(O)Br.SC1=CCC=N1 → O[C@@]1(Br)C[C@@H]1C[C@@H]1CC=NC1=S: 18.6 ± 0.8, -41.9 ± 0.8
- CCOC(C)N.O=C=NC(=O)N=O → CCOC(N)C/C(O)=N\C(=O)N=O: 86.9 ± 2.2, -6.5 ± 2.2
- NOC1=CCP1.O=C1C=NSC1=O → NO[C@@]1(O[C@H]2SN=CC2=O)C=CP1: 35.3 ± 0.9, -4.2 ± 0.9
- C/C(S)=C/CO.C=C1SC1(C)F → C/C(S)=C/COC[C@@H]1S[C@]1(C)F: 50.6 ± 0.8, -23.1 ± 0.8
- N=C(O)CCl.O=C=C(Br)OP → NC(O)(CCl)POC(Br)=C=O: 40.6 ± 0.8, -13.6 ± 0.8
- C/C(S)=C(\N)O.CCN(O)C=N → CCN(O)C(N)N/C(O)=C(\C)S: 36.4 ± 0.8, -7.6 ± 0.8